Loss of water: 15 computed examples (gas phase, no zero-point energy; products apart; closed-shell steps only; machine-learned potential, ±0.6 kcal/mol)

(reaction energy, barrier; kcal/mol)
C/C(=C\Br)CC(C)(O)S → CC(=S)C/C(C)=C/Br.O: 11, 42
OC1CBPC1 → B1C=CCP1.O: 5, 50
C=C1/C(=C/C)SC1(F)C(O)O → C=C1/C(=C/C)SC1(F)C=O.O: 14, 50
CCC(=C=O)C(C)(O)OC → C=C(OC)C(=C=O)CC.O: 13, 57
CO/C(C)=N/C(=O)O → C=C(N=C=O)OC.O: 29, 57
NNCC1(O)N[SiH2]1 → NNCC1=N[SiH2]1.O: 14, 58
N=CCC(CBr)NO → N=CCC(=N)CBr.O: -26, 63
C[C@@H]1CO[C@@](O)(C#CCl)C1 → CC1C=C(C#CCl)OC1.O: 15, 64
C=C=C(CO)C(C)=N → C#CC(=C)C(C)=N.O: 15, 67
N=C(O)SN → N=[C-][S+]=N.O: 65, 67
CCC1=C(CO)COC1 → C=C1COC/C1=C\C.O: 11, 68
CNC(C)(F)CCO → C=CC(C)(F)NC.O: 13, 73
CC(O)CC=C(N)N → C/C=C\C=C(N)N.O: 12, 75
CN[C@@H]1NOC[C@H]1O → CNC1C=NOC1.O: 2, 78
OC1(Cl)CCOC1 → ClC1=CCOC1.O: 17, 79